Addition, calculated (electronic energies, gas phase; relative to separate molecules; closed-shell steps only; from a machine-learned potential, ±0.8 kcal/mol)

(reaction energy, barrier; kcal/mol)
N#CCSC=O.OC12[BH2-][NH+]1C2 | N#CCSC(O)[BH-]1[NH+]2CC12O | -19.1 | 65.3
CC1=COC(O)=N1.OC1CC2=CON21 | C=C1N=C(O)O[C@@H]1[C@@H]1ON2[C@@H](O)C[C@@H]12 | -44.1 | 24.3
C/N=C(\O)CO.CC1=C(S)CO1 | C=C1OC[C@@]1(S)N(C)[C@@H](O)CO | -6.4 | 60.0
C/C(F)=C1\CS1.NC/C(O)=C\S | C[C@@H](F)[C@]1([C@@](O)(C=S)CN)CS1 | -31.2 | 20.2
C#CC#CPC.C=CSC(N)N | C#CC(=C=PC)C(C)SC(N)N | -25.4 | 24.5
C=CNC(C)=S.O=C(F)OCS | CC(=S)/N=C/CC(O)(F)OCS | +2.1 | 30.1
C=CCCCF.N#C[C@@H]1[C@H]2NN12 | N=C(C/C=C\CCF)[C@@H]1[C@H]2NN21 | -11.8 | 35.8
C1=NNCCO1.CN(F)C(=O)F | CN(F)[C@@H](F)O[C@H]1N=NCCO1 | +12.6 | 64.4
C/C(F)=C/SS.C/N=c1/ccoo1 | C=C(F)[C@@H](SS)[C@@H]1C/C(=N/C)OO1 | -16.1 | 39.6
N#CCCF.O=C1CNSC1 | N=C(CCF)OC1=CNSC1 | +0.6 | 34.5